Loss of methane, calculated barrier (electronic energies, gas phase; closed-shell steps only)

barrier in kcal/mol
C/N=C(/C)C(C)(O)O → C.C/N=C(/C)C(=O)O: 80.6 ± 0.6
C/C(O)=C(\F)C(C)C → C.C/C=C(\F)C(C)=O: 64.4 ± 0.6
C/C(O)=C(\F)C(C)C → C.C/C=C(/F)C(C)=O: 68.3 ± 0.6
C[C@@]1(O)CC=C[C@@H]1N → C.NC1C=CCC1=O: 90.6 ± 0.6
C[Si](O)(O)CO → C.O=[Si](O)CO: 64.8 ± 0.4
CC(=O)CC(O)C(F)F → C.O=C1CC(C(F)F)O1: 85.7 ± 0.7
CC(=O)NC(O)CC(=O)CS(C)(=O)=O → C.CS(=O)(=O)CC(=O)CC(O)N=C=O: 88.1 ± 1.0
C/N=C(/C)C(C)(O)O → C.C=NC(C)=C(O)O: 80.5 ± 0.6
CCC(O)CC(C)=O → C.CCC1CC(=O)O1: 86.6 ± 0.3
C/C=C(\C)OC(C)(N)CC → C.C/C=C(\C)OC(=N)CC: 92.5 ± 0.7
CC1=NNC(C)(S)C1(C)C → C.CC1=NNC(=S)C1(C)C: 73.6 ± 0.7
CC1=NNC(C)(S)C1(C)C → C.CC1=C(C)C(C)(S)N=N1: 81.8 ± 0.7
CC(N)([SiH3])CCN → C.N=C([SiH3])CCN: 79.0 ± 2.1
C/C(=C/O)C(C)CN → C.C/C(C=O)=C\CN: 64.0 ± 0.6